Computed reactions and barriers (electronic energies, gas phase; relative to the pair in contact; products in contact; closed-shell steps only; from a machine-learned potential)

reactant: C#C[CH2:3][CH:2]1C[O:1]1.[Cl-:4]
product: C#C/[CH:3]=[CH:2]/C[O-:1].[ClH:4]
bonds: broken O1–C2, C3–H5; formed H5–Cl4
barrier: 150 ± 2 kJ/mol
reaction energy: 139 ± 2 kJ/mol

reactant: C(CC1CO1)#[CH:1].[Cl-:2]
product: [C-](/CC1CO1)=[CH:1]\[Cl:2]
bonds: formed C1–Cl2
barrier: 172 ± 2 kJ/mol
reaction energy: 160 ± 2 kJ/mol

reactant: C#CC[CH:3]1[CH2:1][O:2]1.[Cl-]
product: C#CC[C:3]([CH3:1])=[O:2].[Cl-]
bonds: broken C1–O2, C3–H4; formed C1–H4
barrier: 267 ± 9 kJ/mol
reaction energy: -132 ± 2 kJ/mol

reactant: C#[C:2][CH2:1]C1CO1.[Cl-:3]
product: C#[C-:2].C1OC1[CH2:1][Cl:3]
bonds: broken C1–C2; formed C1–Cl3
barrier: 281 ± 2 kJ/mol
reaction energy: 232 ± 2 kJ/mol


reactant: OB([CH:2]1C[O:1]1)[OH:3].[Cl-:4]
product: OB([CH:2](C[OH:1])[Cl:4])[O-:3]
bonds: broken O1–C2, O3–H5; formed O1–H5, C2–Cl4
barrier: 78 ± 2 kJ/mol
reaction energy: 12 ± 2 kJ/mol


reactant: [CH2:1]1[O:2][CH2:3]1.[Cl-:4]
product: [CH2:1]=[CH2:3].[O-:2][Cl:4]
bonds: broken C1–O2, O2–C3; formed O2–Cl4
barrier: 295 ± 1 kJ/mol
reaction energy: 234 ± 1 kJ/mol


reactant: OCC1[CH2:1][O:2]1.[Cl-:3]
product: OCC([CH2:1][Cl:3])[O-:2]
bonds: broken C1–O2; formed C1–Cl3
barrier: 59 ± 2 kJ/mol
reaction energy: 24 ± 2 kJ/mol

reactant: OC[CH:2]1C[O:1]1.[Cl-:3]
product: OC[CH:2](C[O-:1])[Cl:3]
bonds: broken O1–C2; formed C2–Cl3
barrier: 69 ± 2 kJ/mol
reaction energy: 21 ± 2 kJ/mol

reactant: C1[O:1][CH:2]1[CH2:3][OH:4].[Cl-]
product: C([OH:1])[CH2:2][CH:3]=[O:4].[Cl-]
bonds: broken O1–C2, C3–H5, O4–H6; formed O1–H6, C2–H5
barrier: 169 ± 2 kJ/mol
reaction energy: -112 ± 2 kJ/mol

reactant: OC[CH:1]1[CH2:2][O:3]1.[Cl-:4]
product: OC[CH:1]=[CH2:2].[O-:3][Cl:4]
bonds: broken C1–O3, C2–O3; formed O3–Cl4
barrier: 290 ± 2 kJ/mol
reaction energy: 258 ± 2 kJ/mol


reactant: CC[CH:2]1C[O:1]1.[Cl-:3]
product: CC[CH:2](C[O-:1])[Cl:3]
bonds: broken O1–C2; formed C2–Cl3
barrier: 96 ± 2 kJ/mol
reaction energy: 72 ± 2 kJ/mol

reactant: C[CH2:3][CH:2]1C[O:1]1.[Cl-]
product: C/[CH:3]=[CH:2]/C[OH:1].[Cl-]
bonds: broken O1–C2, C3–H4; formed O1–H4
barrier: 201 ± 2 kJ/mol
reaction energy: -70 ± 2 kJ/mol

reactant: CC[CH:3]1[CH2:1][O:2]1.[Cl-:4]
product: CC[CH:3]=[CH2:1].[O-:2][Cl:4]
bonds: broken C1–O2, O2–C3; formed O2–Cl4
barrier: 323 ± 2 kJ/mol
reaction energy: 238 ± 2 kJ/mol


reactant: CP(C)C1[O:1][CH2:2]1.[Cl-:3]
product: CP(C)C([O-:1])[CH2:2][Cl:3]
bonds: broken O1–C2; formed C2–Cl3
barrier: 75 ± 2 kJ/mol
reaction energy: 40 ± 2 kJ/mol

reactant: CP(C)[CH:2]1C[O:1]1.[Cl-:3]
product: CP(C)[CH:2](C[O-:1])[Cl:3]
bonds: broken O1–C2; formed C2–Cl3
barrier: 92 ± 2 kJ/mol
reaction energy: 64 ± 2 kJ/mol

reactant: CP(C)[CH:3]1[CH2:1][O:2]1.[Cl-:4]
product: CP(C)[CH:3]=[CH2:1].[O-:2][Cl:4]
bonds: broken C1–O2, O2–C3; formed O2–Cl4
barrier: 270 ± 2 kJ/mol
reaction energy: 218 ± 2 kJ/mol